Calculated start, saddle point and product (gas phase, no zero-point energy; ±0.8 kcal/mol)

CO[C@@H](N=O)[C@H](Cl)[C@@H](C)CBr → C=O.C[C@@H](CBr)[C@@H](Cl)/C=N/O (loss of formaldehyde)

Start (Å)
C -2.77 1.08 0.15
O -1.54 0.57 0.65
C -0.42 1.28 0.22
N -0.39 2.50 1.11
O -0.84 3.48 0.57
C 0.84 0.48 0.46
Cl 2.17 1.66 0.23
C 1.04 -0.73 -0.48
C 2.44 -1.32 -0.32
C -0.01 -1.79 -0.17
Br -0.01 -3.19 -1.53
H -2.77 1.06 -0.95
H -3.55 0.42 0.53
H -2.96 2.09 0.49
H -0.51 1.62 -0.82
H 0.87 0.17 1.50
H 0.91 -0.38 -1.50
H 3.21 -0.62 -0.63
H 2.62 -1.59 0.73
H 2.53 -2.22 -0.92
H 0.20 -2.29 0.77
H -1.01 -1.41 -0.16

Saddle point (Å), 45.2 kcal/mol above the start
C -2.76 1.00 0.13
O -1.63 0.49 0.55
C -0.32 1.34 0.17
N -0.50 2.33 1.10
O -1.49 3.14 0.65
C 0.88 0.47 0.43
Cl 2.26 1.60 0.19
C 1.06 -0.76 -0.48
C 2.45 -1.37 -0.32
C 0.00 -1.81 -0.16
Br -0.02 -3.22 -1.51
H -2.88 1.20 -0.93
H -3.60 0.88 0.79
H -2.31 2.54 0.42
H -0.48 1.59 -0.88
H 0.90 0.19 1.48
H 0.92 -0.43 -1.51
H 3.23 -0.70 -0.67
H 2.64 -1.59 0.73
H 2.51 -2.30 -0.89
H 0.21 -2.30 0.78
H -1.01 -1.42 -0.15

Product (Å), -10.3 kcal/mol from the start
C -3.77 -0.83 -0.26
O -3.09 -0.11 0.44
C 0.27 1.85 0.27
N -0.53 1.98 1.26
O -1.56 2.85 0.94
C 1.43 0.93 0.42
Cl 2.91 1.89 0.06
C 1.34 -0.29 -0.52
C 2.59 -1.15 -0.46
C 0.11 -1.08 -0.10
Br -0.35 -2.43 -1.43
H -3.32 -1.50 -1.00
H -4.87 -0.83 -0.19
H -2.15 2.76 1.70
H 0.11 2.37 -0.67
H 1.52 0.61 1.46
H 1.20 0.08 -1.53
H 3.47 -0.61 -0.80
H 2.77 -1.48 0.57
H 2.47 -2.03 -1.08
H 0.28 -1.62 0.82
H -0.78 -0.47 0.00

Changing bonds at start, saddle and product (Å; atoms numbered as listed): C1–H14 1.09, 1.64, 4.40; O2–C3 1.39, 1.61, 3.89; O5–H14 2.53, 1.04, 0.96